Calculated reaction energies (gas phase, electronic energies; products apart, ions in contact; closed-shell steps only)

Reactions of CCN1C(=O)CC/C1=C\N

| product | reaction energy (kcal/mol) |
|---|---|
| C=C.NCC1=NC(=O)CC1 | 30.9 ± 0.7 |
| CCN1C([O-])=CCC1C=[NH2+] | 57.1 ± 2.1 |
| CC[N+]1=C(CN)CC=C1[O-] | 34.0 ± 0.7 |
| CCN1[C@@]2(C=N)CC[C@@]12O | 64.1 ± 0.7 |

Reactions of CNC(C)(N)Cl

| product | reaction energy (kcal/mol) |
|---|---|
| CNC(C)=[NH2+].[Cl-] | -5.8 ± 0.4 |
| C/N=C(/C)Cl.N | 12.7 ± 0.4 |